Calculated relative energies of isomers, kJ/mol (gas phase, electronic energies; best shapes found; from a machine-learned potential)

COC1=CC=CC1C  0
C/C=C(\OC)C1=CC1  209 ± 1
COC1=C2C[C@@H]2[C@H]1C  294 ± 1

---

CCC(Br)C(=O)F  0
CCC(=O)C(F)Br  63 ± 2
CCC(F)(Br)C=O  71 ± 2
C/C=C(\Br)C(O)F  76 ± 2
CC[C@@]1(Br)O[C@@H]1F  141 ± 2

---

CO[SiH2]C(=O)N(C)CN  0
CO[SiH2]/C(CO)=N/CN  97 ± 3
CO[SiH2]C1(O)CN1CN  128 ± 3
CO/[SiH]=C(\O)CNCN  190 ± 3
[CH2-]/[N+](CN)=C(\O)[SiH2]OC  199 ± 3
[CH2-]/[N+](CN)=C(/O)[SiH2]OC  218 ± 3

---

C=C(C)CC(C)C(=O)Cl  0
CC1=C(Cl)OC(C)(C)C1  16 ± 3
CC1(C)CC1(C)C(=O)Cl  19 ± 3

---

CC(Cl)(C=O)/C=C(\F)N=C=O  0
C/C(C=O)=C\C(F)=N/C(=O)Cl  9 ± 3
C[C@]1(Cl)[C@@H]2C(F)=NC(=O)O[C@@H]21  11 ± 3
O=C/N=C(/F)[C@@H]1C[C@@]1(Cl)C=O  71 ± 3
C[C@@]1(Cl)C(=O)[C@@H]1/C(F)=N\C=O  137 ± 3
C[C@@]1(Cl)[C@H]2OC(=O)N=C(F)[C@@H]21  187 ± 3

---

S=C=NC1=NCOC1  0
S=C=NC1C=NCO1  8 ± 2
C=NC1=NC(=S)OC1  28 ± 2
C=NC(C=O)N=C=S  45 ± 2
N#CSC/N=C/C=O  55 ± 2
C=N/C=C/OSC#N  174 ± 2

---

O=C1C=C[SiH2]CC1  0
OC1=CC[SiH2]C=C1  41 ± 2
C=C[SiH2]/C=C\C=O  109 ± 2
O=C1C[C@@H]2[SiH2]C[C@H]12  111 ± 2
OC1=CC=[SiH]CC1  126 ± 2
OC1=C=C[SiH2]CC1  171 ± 2

---

CC(=O)CC(=O)CCl  0
CC(C=O)C(=O)CCl  28 ± 2
C=C(CO)C(=O)CCl  70 ± 2
CC1(C(=O)CCl)CO1  110 ± 2
CC1(CO)O/C1=C/Cl  192 ± 2

---

CC#CC#CC(C)=O  0
CC#CC1=C(C)C1=O  40 ± 1
CC#C/C=C1/CC1=O  96 ± 1

---

CCNC(=O)C(C)CC=O  0
CCNC(=O)C(C)(C)C=O  3 ± 3
CCNC(=O)[C@@]1(C)C[C@H]1O  61 ± 3
CC/N=C(\O)C(C)(C)C=O  64 ± 3